Calculated reaction energies (gas phase, electronic energies; products apart; ±0.018 eV)

reactant: C=C(C(=O)C1=C(O)C1)C(C)C
product: C=C(/C(O)=C1\CC1=O)C(C)C
reaction energy: -0.21 eV

reactant: C=C(C(=O)C1=C(O)C1)C(C)C
product: C=C(C(=O)C1CC1=O)C(C)C
reaction energy: -0.87 eV

reactant: C=C(C(=O)C1=C(O)C1)C(C)C
product: C=C1C(=O)[C@]2(C[C@H]1C)C[C@@H]2O
reaction energy: -1.80 eV


reactant: C[C@@H](O)[C@H](N)S
product: C[C@@H](O)[C@H]([NH3+])[S-]
reaction energy: 0.72 eV

reactant: C[C@@H](O)[C@H](N)S
product: C/C(O)=C/N.S
reaction energy: 0.66 eV

reactant: C[C@@H](O)[C@H](N)S
product: C=CC(N)S.O
reaction energy: 0.82 eV

reactant: C[C@@H](O)[C@H](N)S
product: C/C=C(/N)S.O
reaction energy: 0.52 eV

reactant: C[C@@H](O)[C@H](N)S
product: CC=O.NCS
reaction energy: 0.77 eV